Computed reactions and their energies (gas phase, electronic energies; reactants and products apart; closed-shell steps only; from a machine-learned potential)

product, reaction energy (kJ/mol)

**C=C(C)C(=C=O)NCC**
CCN=C=C(C)C.[C-]#[O+]	2 ± 3  (loss of carbon monoxide)
C=C.C=C(C)C(=N)C=O	59 ± 3  (loss of ethylene)
CC(C)=C=C=O.CC=N	91 ± 3

---

**COC1N=CCNO1**
C1=NCCNO1.C=O	46 ± 2  (loss of formaldehyde)
CO/C=N/CCN=O	41 ± 2
COC#[N+][CH-]CNO	168 ± 2
C1=CNOC=N1.CO	74 ± 2  (loss of methanol)
CO/C=N/C/C=[NH+]\[O-]	16 ± 2
COC(O)/N=C\C=N	-114 ± 2
COC(=O)/N=C\CN	-211 ± 2

---

**FCSC#CC1CO1**
O=CCC#CSCF	-97 ± 2
FCC(=C=S)C1CO1	-69 ± 2  ([1,3] shift of a group)
FCOCC=C=C=S	-66 ± 2
CC(=O)C#CSCF	-122 ± 2
O=CC=C=CSCF	-117 ± 2

---

**C/[N+]([BH2-][C@H]1O[C@@H]1F)=C(\O)C=S**
CN1[BH-](C2OC2F)[SH+]C=C1O	-89 ± 3

---

**C=C=C(C)C(N)CCl**
C=C1[NH2+]C(CCl)[C-]1C	178 ± 3  (ring closure (ring of 4))
CC#CC.N=CCCl	76 ± 2
CC#CC.N/C=C\Cl	70 ± 2
C=C=C(C)C(=C)N.Cl	40 ± 2  (loss of hydrogen chloride)

---

**CCP(CC)/C(O)=C\N**
CCP(CC)[C@H]1O[C@H]1N	43 ± 3
CC.CC/P=C(\O)C=N	76 ± 3  (loss of ethane)

---

**N[C@]1(Cl)C(=C=S)SC[C@H]1Br**
NC1=C([C]SCl)SCC1Br	9 ± 3  ([1,4] shift of a group)
C=CC(N)(Cl)C(=S)C(=S)Br	90 ± 3

---

**CCC1=CCC=C1CS**
CCC1=C(CS)CC=C1	2 ± 3  ([1,5] hydrogen shift)
CCC1=C2CSC2CC1	46 ± 3
SCC1=CCCC12CC2	54 ± 3

---

**CCN1CON=C(C)C1N=O**
C/C(=C\N=O)N=O.C=NCC	171 ± 9  (retro-[4+2] cycloaddition)
CCN(C=O)C(N=O)C(C)=N	-172 ± 3
C/C(=C/N=O)N=O.C=NCC	186 ± 3  (retro-[4+2] cycloaddition)
CCN1[C@@H](N=O)C(C)=N[C@H]1O	-169 ± 3
CCN(C)/C(N=O)=C(/C)N=O	103 ± 9

---

**CCC(C)(Br)C(C)(C)C(O)O**
CCC(C)(Br)C(C)(C)C=O.O	30 ± 3  (loss of water)
CCC(C)(Br)C(C)C.O=CO	-17 ± 3  (loss of formic acid)
C/C=C(/C)Br.CC(C)C(O)O	73 ± 3

---

**CN(F)C(N)=O.NC1=C(F)CP1**
CN(F)[C@](N)(O)[C@@]1(F)CP=C1N	-13 ± 4  (addition)
CN(F)[C@H](N)O[C@@]1(F)CP=C1N	-3 ± 4  (addition)

---

**CCN1N=CNCC1F**
C=CF.CC/N=N/C=N	183 ± 3  (retro-[4+2] cycloaddition)
CC[NH+]1N=CN[CH-]C1F	232 ± 3  (hydrogen shift)
C=C.FC1CNCN=N1	183 ± 3  (loss of ethylene)